Loss of acetaldehyde, calculated barrier and reaction energy (gas phase, no zero-point energy; products apart; closed-shell steps only; ±0.6 kcal/mol)

(barrier, reaction energy; kcal/mol)
C=CN([C@H](C)O)[C@H](C)O>>C/C=N/C(C)O.CC=O  34.7  +7.2
BC(=C=C)CC(C)O>>BC(=C)C=C.CC=O  47.6  +5.5
C/C(=N\O)NC(C)O>>C/C(N)=N\O.CC=O  54.5  +16.3
CCPC([SiH3])C(C)=O>>CC/P=C/[SiH3].CC=O  67.5  +29.3
CCCS[C@H](N=C=O)[C@H](C)O>>CC=O.CCCS/C=N\C=O  69.8  +30.1
CCPC([SiH3])C(C)=O>>CC=O.CCPC=[SiH2]  70.2  +47.2